Lowest calculated barriers found (gas phase, no zero-point energy; reactants and products apart; machine-learned potential)

reaction, barrier, reaction energy (kcal/mol)
C/C(S)=C(\C)C(C)N>>C[C@H]1S[C@]1(C)[C@H](C)N,49.0 ± 2.1,-5.6 ± 0.6
C/C(S)=C(\C)C(C)N>>C.CC(=S)/C(C)=C/N,53.7 ± 0.6,5.5 ± 0.6
C/C(S)=C(\C)C(C)N>>CC(=S)[C@H](C)[C@@H](C)N,58.1 ± 0.6,-3.5 ± 0.6
C/C(S)=C(\C)C(C)N>>C[C@H]1N[C@@]1(C)[C@H](C)S,74.5 ± 0.6,9.1 ± 0.6
BrC1C=CCC1.O=CO>>O=CO[C@H]1CC[C@H](Br)C1,31.8 ± 0.6,-14.4 ± 0.6
BrC1C=CCC1.O=CO>>O=CO[C@H]1CC[C@@H](Br)C1,34.7 ± 0.6,-14.0 ± 0.6
BrC1C=CCC1.O=CO>>O=CO[C@H]1CCC[C@H]1Br,38.5 ± 0.6,-13.3 ± 0.6
BrC1C=CCC1.O=CO>>OC(O)[C@H]1C=CC[C@@H]1Br,45.3 ± 0.6,-1.5 ± 0.6
BrC1C=CCC1.O=CO>>OC(O)C1C=C(Br)CC1,45.6 ± 0.6,-1.9 ± 0.6
BrC1C=CCC1.O=CO>>OCOC1C=C(Br)CC1,58.0 ± 0.6,11.6 ± 0.6